Easiest reactions found, calculated (gas phase, no zero-point energy; products apart; ±0.6 kcal/mol)

# COC(CC(=O)O)N=O
  COC1=NOC(O)(O)C1   barrier 43.3 kcal/mol; ΔE -14.9 kcal/mol
  C=O.O=C(O)C/C=N\O   barrier 47.3 kcal/mol; ΔE -4.0 kcal/mol
  CN=O.O=CCC(=O)O   barrier 58.8 kcal/mol; ΔE 7.0 kcal/mol
  COC1CC(=O)ON1O   barrier 59.3 kcal/mol; ΔE 15.8 kcal/mol
  CO/C(CC(=O)O)=N/O   barrier 64.0 kcal/mol; ΔE -21.9 kcal/mol
  COC(C)N=O.O=C=O   barrier 76.9 kcal/mol; ΔE -6.7 kcal/mol
  O=NC1CC(O)(O)CO1   barrier 86.0 kcal/mol; ΔE 7.3 kcal/mol
# COc1ccc(CC(N=O)OC(F)(F)F)cc1
  COC1=C[C@H]2C3=C[C@@H]1ON2[C@H](OC(F)(F)F)C3   barrier 48.1 kcal/mol; ΔE 42.9 kcal/mol
  C=O.O=NC(Cc1ccccc1)OC(F)(F)F   barrier 108.8 kcal/mol; ΔE 14.0 kcal/mol